[1,2] hydrogen shift: 6 computed examples (gas phase, no zero-point energy; closed-shell steps only; machine-learned potential, ±0.5 kcal/mol)

(barrier, reaction energy; kcal/mol)
CC(=O)B1CO1 → CC(=O)[BH-]1C=[O+]1: 62.4, 22.1
CCOCC(S)NO → CCOCC(S)[NH2+][O-]: 107.1, 15.5
SCO/C=N/S → [S-]/[NH+]=C/OCS: 52.4, 16.0
C=C=C1CN=CC1O → C=C=C1CN[C]C1O: 79.3, 33.5
S=C1CC=NN1 → [S-]C1=CCN=[NH+]1: 47.1, 34.1
CCC(C)(S)N(C)O → CCC(C)(S)[NH+](C)[O-]: 44.5, 14.3